Computed reactions and their energies (electronic energies, gas phase; relative to the pair in contact; products in contact)

product, reaction energy (eV)

From O=C(F)CCc1ccccc1.[C-]#N
C#N.[O-]/C(F)=C/Cc1ccccc1	0.36 ± 0.04
N#CC1(CCC(=O)F)C=C[CH-]C=C1	1.06 ± 0.04
N#CC1C=C[CH-]C(CCC(=O)F)=C1	1.19 ± 0.04
N#CCCc1ccccc1.[C-]#[O+].[F-]	0.06 ± 0.04


From CC(=O)OCC(=O)F.[C-]#N
CC(=O)OCC([O-])(F)C#N	-0.34 ± 0.03
CC([O-])(C#N)OCC(=O)F	0.02 ± 0.03
C#N.CC(=O)O/C=C(/[O-])F	0.24 ± 0.03


From CSCC(=O)F.[C-]#N
C#N.CS/C=C(\[O-])F	0.05 ± 0.02
CSC([O-])(F)CC#N	-0.49 ± 0.03
CC#N.O=C(F)C[S-]	-0.76 ± 0.02
C#N.[CH2-]SCC(=O)F	1.28 ± 0.03
CC(=O)CSC#N.[F-]	-0.17 ± 0.02


From CC(=O)CCC(=O)F.[C-]#N
CC(=O)CCC([O-])(F)C#N	-0.02 ± 0.03
C#N.CC(=O)C/C=C(\[O-])F	0.50 ± 0.03
C#N.C/C([O-])=C/CC(=O)F	0.18 ± 0.03


From N#Cc1ccc(CC(=O)F)cc1.[C-]#N
C#N.N#Cc1ccc(/C=C(\[O-])F)cc1	-0.46 ± 0.04
N#C[C-]1C=CC(C#N)(CC(=O)F)C=C1	0.48 ± 0.04
N#CC1(C#N)C=C[C-](CC(=O)F)C=C1	1.24 ± 0.04
N#CO[C-](F)Cc1ccc(C#N)cc1	2.11 ± 0.04
N#CCC([O-])(F)c1ccc(C#N)cc1	-0.31 ± 0.04


From NCC(=O)F.[C-]#N
N#CC([O-])(F)CN	-0.14 ± 0.02
C#N.N/C=C(\[O-])F	0.48 ± 0.02
N/C=C(\O)F.[C-]#N	0.47 ± 0.02
NCC1(F)N=[C-]O1	2.03 ± 0.02
N#CCN.[C-]#[O+].[F-]	0.19 ± 0.02


From CCC(=O)F.[C-]#N
CCC([O-])(F)C#N	-0.10 ± 0.02
C#N.C/C=C(\[O-])F	0.37 ± 0.02
CC[C-](F)OC#N	2.22 ± 0.02


From O=C(F)CC1CO1.[C-]#N
N#C[C@]([O-])(F)C[C@H]1CO1	-0.11 ± 0.03
N#CCC([O-])CC(=O)F	-1.09 ± 0.03
N#CC(C[O-])CC(=O)F	-0.90 ± 0.03
N#CO[C-](F)CC1CO1	2.23 ± 0.03
N#CCO[CH-]CC(=O)F	1.04 ± 0.03


From O=C(F)CC(F)F.[CH2-]C#N
CC#N.[O-]/C(F)=C/C(F)F	-0.88 ± 0.03
N#CCC(F)CC([O-])(F)F	-1.64 ± 0.03


From CS(=O)(=O)CC(=O)F.[CH2-]C#N
C=S(=O)([O-])CC(=O)F.CC#N	-0.18 ± 0.03
CCC#N.O=C(F)CS(=O)[O-]	-1.67 ± 0.04


From CCCC(=O)F.[CH2-]C#N
CC#N.CC/C=C(/[O-])F	-0.57 ± 0.03
CC#N.C[CH-]CC(=O)F	1.13 ± 0.03
CC#N.[CH2-]CCC(=O)F	1.21 ± 0.03
C#C[N-]C(O)(F)CCC	0.85 ± 0.03
CCCCC#N.[C-]#[O+].[F-]	-0.52 ± 0.03


From C=CCC(=O)F.[CH2-]C#N
C=C/C=C(\[O-])F.CC#N	-1.15 ± 0.03
C=[C-]CC(=O)F.CC#N	0.86 ± 0.03
C=CCCC#N.[C-]#[O+].[F-]	-0.56 ± 0.03